Loss of water, calculated (gas phase, electronic energies; closed-shell steps only; machine-learned potential, ±0.6 kcal/mol)

(barrier; kcal/mol)
CC1=NOCC1(O)CN>>Cc1nocc1CN.O  62.1
ONC[C@]1(O)C[C@H]1CF>>N=C[C@]1(O)C[C@H]1CF.O  62.7
C/C(=N\O)N(C)O>>C=N/C(C)=N/O.O  63.8
CC1=NN=C(F)C(O)C1>>Cc1ccc(F)nn1.O  56.3
CSC/C(O)=C/F>>CSC=C=CF.O  82.7
CO[C@H]1C[C@@](C)(Cl)[C@@H]1O>>COC1=CC(C)(Cl)C1.O  82.8
CC(SO)C(C)(C)CF>>CC(=S)C(C)(C)CF.O  57.1
CO[C@H](F)[C@H](C)N(O)C(C)C>>CO[C@H](F)[C@H](C)N=C(C)C.O  59.8
C[C@H]1CO[C@@H](N(C)O)C1>>C/N=C1\CC(C)CO1.O  65.7
CCOC(C)CN(C)O>>CCOC(C)/C=N/C.O  59.0